Calculated reaction energies (gas phase, electronic energies; closed-shell steps only; ±0.4 kcal/mol)

reaction, reaction energy (kcal/mol)
CO[C@@H]1CC[C@@H](C2CC2)C1>>C/C=C/[C@@H]1CC[C@@H](OC)C1,-8.1
CO[C@@H]1CC[C@@H](C2CC2)C1>>C=C(C)[C@@H]1CC[C@@H](OC)C1,-8.5